Computed reactions and their energies (gas phase, no zero-point energy; relative to the pair in contact; products in contact; from a machine-learned potential)

reaction, reaction energy (eV)
ClCCCl.[F-] >> C=CCl.F.[Cl-]  -1.23 ± 0.02
ClCCCl.[F-] >> FCCCl.[Cl-]  -1.06 ± 0.02
Fc1ccc(CCl)cc1.[OH3+] >> Cl.O.[CH2+]c1ccc(F)cc1  0.03 ± 0.03
Fc1ccc(CCl)cc1.[OH3+] >> FC1=C[CH+]C(CCl)=CC1.O  0.18 ± 0.03